Calculated reaction energies (gas phase, electronic energies; reactants and products apart; from a machine-learned potential)

C=CC(Cl)(Br)CC(=N)O
* C=CC(Cl)(Br)CC(N)=O, ΔE -12.9 ± 0.6 kcal/mol
* OC1(Cl)CC(Br)=CCN1, ΔE -9.8 ± 0.6 kcal/mol
* C[C@@H]1NC(=O)C[C@]1(Cl)Br, ΔE -28.7 ± 0.6 kcal/mol
* C[C@@H]1NC(=O)C[C@@]1(Cl)Br, ΔE -28.8 ± 0.6 kcal/mol
* C=C(O)NC/C=C(\Cl)Br, ΔE +17.6 ± 0.6 kcal/mol
* O=C1CC(Cl)(Br)CCN1, ΔE -30.2 ± 0.6 kcal/mol
* C=CC(Cl)(Br)CC#N.O, ΔE +9.0 ± 0.6 kcal/mol
* C=CC(Cl)(Br)/C=C(/N)O, ΔE +11.8 ± 0.6 kcal/mol

* * *

CCBC#CC(C)=S
* CCB1C=C=C(C)S1, ΔE +3.3 ± 2.1 kcal/mol
* C=C(S)C#CBCC, ΔE +4.8 ± 0.6 kcal/mol
* B=C=CC(C)=S.C=C, ΔE +51.8 ± 0.6 kcal/mol
* CC(=S)C1=CBCC1, ΔE -26.9 ± 0.6 kcal/mol
* C=C1S/C1=C\BCC, ΔE +8.7 ± 0.6 kcal/mol

* * *

B1C2=C1OC2.CC(O)(Br)CN
* BrBC1=CCO1.CC(=O)CN, ΔE -64.0 ± 0.8 kcal/mol
* CC(Br)(CN)[OH+][BH-]1C2=C1OC2, ΔE +12.6 ± 0.8 kcal/mol
* B1C2=C1OC2.Br.CC(=O)CN, ΔE +14.8 ± 0.9 kcal/mol
* CC(Br)(CN)OC1=[O+]CC=[BH-]1, ΔE -69.8 ± 0.8 kcal/mol